Lowest calculated barriers found (gas phase, no zero-point energy; relative to separate molecules; products apart, ions in contact; closed-shell steps only)

Reactions of CC1CCPC1(N)N
* CC(CCP)C(=N)N, barrier 51.8 ± 0.6 kcal/mol, ΔE 7.0 ± 0.6 kcal/mol
* CC1CCPC1=N.N, barrier 57.1 ± 0.6 kcal/mol, ΔE 10.5 ± 0.6 kcal/mol
* C[C@@H]1CCP(N)[C@H]1N, barrier 60.4 ± 0.6 kcal/mol, ΔE -11.3 ± 0.6 kcal/mol
* CC1=C(N)PCC1.N, barrier 68.9 ± 0.6 kcal/mol, ΔE 10.8 ± 0.6 kcal/mol
* CCCCPC(=N)N, barrier 84.7 ± 2.1 kcal/mol, ΔE 6.6 ± 0.6 kcal/mol
* CCCCP=C(N)N, barrier 87.6 ± 2.1 kcal/mol, ΔE 8.5 ± 0.6 kcal/mol

Reactions of C/C=N\C1=CCC(O)C1
* C=C(CCC=O)/N=C\C, barrier 59.1 ± 0.6 kcal/mol, ΔE 6.9 ± 0.6 kcal/mol
* C/C=N\C1=CCC=C1.O, barrier 67.1 ± 0.6 kcal/mol, ΔE 9.5 ± 0.6 kcal/mol
* C/C=N\C1=CC=CC1.O, barrier 68.0 ± 0.6 kcal/mol, ΔE 9.3 ± 0.6 kcal/mol
* C=CN=C=CCC(C)O, barrier 79.2 ± 0.6 kcal/mol, ΔE 24.7 ± 0.6 kcal/mol
* C/C=N\C(C)=C\CC=O, barrier 85.8 ± 0.6 kcal/mol, ΔE 6.8 ± 0.6 kcal/mol

Reactions of C[C@@H](OCO)[C@@H](S)P(C)S
* CC(C=P(C)=S)OCO.S, barrier 46.7 ± 0.7 kcal/mol, ΔE 20.2 ± 0.7 kcal/mol
* C=O.C[C@@H](O)[C@@H](S)P(C)S, barrier 48.6 ± 0.7 kcal/mol, ΔE 15.7 ± 0.7 kcal/mol
* CC(C=S)OCO.CPS, barrier 62.9 ± 0.7 kcal/mol, ΔE 28.1 ± 0.7 kcal/mol
* CCOCO.CP(S)C=S, barrier 84.8 ± 0.7 kcal/mol, ΔE 23.1 ± 0.7 kcal/mol

Reactions of N=C1C=C(N)O1.S=C1C=C(Br)N1
* N=C1O[C@@]2(N)[C@@H]1SC1=C[C@]2(Br)N1, barrier 28.4 ± 0.9 kcal/mol, ΔE -5.5 ± 0.8 kcal/mol
* N=C1C=C(NC2(S)C=C(Br)N2)O1, barrier 30.5 ± 0.9 kcal/mol, ΔE -11.4 ± 0.8 kcal/mol

Reactions of C=C(CC)C/C(Br)=C/N
* C=C(/C=C\C=[NH2+])CC.[Br-], barrier 71.6 ± 0.6 kcal/mol, ΔE 7.2 ± 0.6 kcal/mol

Reactions of C=C1CC(=N)S1.CN1C=C(C(=O)Br)O1
* C=C1C/C(=[NH+]/C(=O)C2=CN(C)O2)S1.[Br-], barrier 12.2 ± 1.0 kcal/mol, ΔE 9.8 ± 1.0 kcal/mol
* C=C1C=C(NC2(C(=O)Br)CN(C)O2)S1, barrier 39.4 ± 1.0 kcal/mol, ΔE -11.9 ± 1.0 kcal/mol

Reactions of C[SiH2]/C(C)=C/N1CS1
* C=C(/C=N\CS)[SiH2]C, barrier 33.8 ± 2.1 kcal/mol, ΔE -11.4 ± 0.6 kcal/mol

Reactions of CC1(Cl)C=NCC(ON)=N1
* Cc1cncc(ON)n1.Cl, barrier 27.0 ± 0.7 kcal/mol, ΔE -5.3 ± 0.7 kcal/mol
* CC1(Cl)C=NCC(=O)N1N, barrier 44.4 ± 0.7 kcal/mol, ΔE -29.2 ± 0.7 kcal/mol
* C#N.C=C(/N=C(/C)Cl)ON, barrier 63.0 ± 0.7 kcal/mol, ΔE 31.6 ± 0.7 kcal/mol
* C.NOc1cncc(Cl)n1, barrier 67.1 ± 0.7 kcal/mol, ΔE 1.5 ± 0.7 kcal/mol